Calculated barriers for different R in [R]CS with formonitrile oxide (substitution at oxygen) (gas phase, no zero-point energy; relative to separate molecules; lowest routes found; ±0.5 kcal/mol)

R = 2-oxopropyl: C#[N+][O-].CC(=O)CCS → C#N.CC(=O)CC[SH]=O

barrier, kcal/mol
C#[N+][O-].NC(=O)CS → C#N.NC(=O)C[SH]=O: 45
C#[N+][O-].SCCCl → C#N.O=[SH]CCCl: 48
C#[N+][O-].NCS → C#N.NC[SH]=O: 49
C#[N+][O-].CCCS → C#N.CCC[SH]=O: 49
C#[N+][O-].CCS → C#N.CC[SH]=O: 50
C#[N+][O-].CS → C#N.C[SH]=O: 50
C#[N+][O-].CC(C)(C)CS → C#N.CC(C)(C)C[SH]=O: 50
C#[N+][O-].N#CCCS → C#N.N#CCC[SH]=O: 50
C#[N+][O-].OCCS → C#N.O=[SH]CCO: 50
C#[N+][O-].OCCCS → C#N.O=[SH]CCCO: 50
C#[N+][O-].C=C(C)CS → C#N.C=C(C)C[SH]=O: 51
C#[N+][O-].SCS → C#N.O=[SH]CS: 51
C#[N+][O-].NCCS → C#N.NCC[SH]=O: 51
C#[N+][O-].CN(C)CS → C#N.CN(C)C[SH]=O: 52
C#[N+][O-].FC(F)(F)CS → C#N.O=[SH]CC(F)(F)F: 52
C#[N+][O-].CC(=O)CCS → C#N.CC(=O)CC[SH]=O: 53